CC#CCO with 4 partners: lowest calculated barriers found (electronic energies, gas phase; reactants and products apart; machine-learned potential)

barrier and reaction energy in kcal/mol
silane → CC#CCO[SiH3].[H][H]   37.5 ± 0.4   -16.2 ± 0.4
ethanol → C/C=C(\CO)OCC   48.9 ± 0.3   -31.6 ± 0.3
ozone → CC1=C(CO)OOO1   6.2 ± 0.4   -65.5 ± 0.3
imidazole → CC1=C(CO)[C@@H]2C=N[C@H]1N2   30.7 ± 0.7   -8.3 ± 0.7